Calculated reactions, lowest barriers found (gas phase, no zero-point energy; products apart; closed-shell steps only; from a machine-learned potential)

# FC(F)(F)Oc1cc(C2CO2)[nH]n1

| product | barrier (kcal/mol) | reaction energy (kcal/mol) | kind |
|---|---|---|---|
| FC(F)(F)Oc1cc(C2CO2)n[nH]1 | 52 ± 1 | 3 ± 1 | [1,5] hydrogen shift |
| O=CCc1cc(OC(F)(F)F)n[nH]1 | 53 ± 2 | -23 ± 1 |  |
| C=[O+][CH-]c1cc(OC(F)(F)F)n[nH]1 | 57 ± 2 | 41 ± 1 | ring opening |
| CC(=O)c1cc(OC(F)(F)F)n[nH]1 | 64 ± 2 | -31 ± 1 |  |
| O=C/C=C1\CC(OC(F)(F)F)=NN1 | 86 ± 2 | -7 ± 1 |  |

# N#Cc1ccc(-c2ccn[nH]2)cc1

| product | barrier (kcal/mol) | reaction energy (kcal/mol) | kind |
|---|---|---|---|
| N#Cc1ccc(C2C=CN=N2)cc1 | 56 ± 1 | 32 ± 1 | [1,5] hydrogen shift |

# C[C@@H]1CC(S)=C(S)C[C@@]1(C)S

| product | barrier (kcal/mol) | reaction energy (kcal/mol) | kind |
|---|---|---|---|
| C[C@@H]1C[C@H](S)C(=[SH+])C[C@@]1(C)[S-] | 54 ± 2 | 41 ± 1 | [1,5] hydrogen shift |
| C[C@@H]1C[C@H](S)[C@]2(S)C[C@@]1(C)S2 | 54 ± 2 | 5 ± 1 |  |
| CC1=CC(S)=C(S)CC1C.S | 67 ± 1 | 17 ± 1 | loss of hydrogen sulfide |
| C.CC1CC(S)=C(S)CC1=S | 79 ± 1 | 18 ± 1 | loss of methane |

# C#CCc1cc[nH]n1

| product | barrier (kcal/mol) | reaction energy (kcal/mol) | kind |
|---|---|---|---|
| C#CCc1ccn[nH]1 | 51 ± 1 | 0 ± 1 | [1,5] hydrogen shift |
| C#CCC1=CCN=N1 | 54 ± 1 | 26 ± 1 | [1,5] hydrogen shift |
| C=C1CC12C=CN=N2 | 77 ± 1 | 29 ± 1 |  |
| C#C/C=C1/C=CNN1 | 78 ± 1 | 25 ± 1 | [1,3] hydrogen shift |

# C=C=C1NCCN1

| product | barrier (kcal/mol) | reaction energy (kcal/mol) | kind |
|---|---|---|---|
| C=CC1=NCCN1 | 42 ± 1 | -30 ± 1 | [1,3] hydrogen shift |
| C#CC1=NCCN1.[H][H] | 63 ± 1 | 22 ± 1 | loss of hydrogen |
| C=C=C=NCCN | 71 ± 1 | 17 ± 1 |  |
| C=C=C(N=C)NC | 111 ± 1 | 13 ± 1 |  |

# C=C[C@@H](C)[C@](C)(O)C(C)C

| product | barrier (kcal/mol) | reaction energy (kcal/mol) | kind |
|---|---|---|---|
| C/C=C\C.CC(=O)C(C)C | 44 ± 1 | 8 ± 1 |  |
| C/C=C/C.CC(=O)C(C)C | 47 ± 1 | 7 ± 1 |  |
| CC(C)[C@@]1(C)O[C@H](C)[C@H]1C | 69 ± 1 | 2 ± 1 |  |
| CC(C)[C@@](C)(O)[C@@H]1C[C@H]1C | 85 ± 2 | 4 ± 1 |  |
| C=CC(C)C(C)=O.CCC | 87 ± 1 | 9 ± 1 |  |